Reactions found by calculation (gas phase, electronic energies; reactants and products apart; closed-shell steps only)

C=C(Cl)[C:3]#[N:4].O=C=CC([NH2:1])=[O:2]>>C=C(Cl)[C:3]([O:2]C(C=C=O)=[NH:1])=[NH:4]
broken N1–H5; formed O2–C3, H5–N4
barrier 117 ± 3 kJ/mol   ΔE +20 ± 3 kJ/mol

N#CC(Cl)=[CH2:3].NC(C=[C:2]=O)=[O:1]>>N#C/C(Cl)=[CH:3]\[O:1]/C(N)=C\[CH:2]=O
broken C3–H4; formed O1–C3, C2–H4
barrier 208 ± 3 kJ/mol   ΔE +34 ± 3 kJ/mol

C=C(Cl)[C:2]#[N:3].O=C=CC(=O)[NH2:1]>>C=C(Cl)[C:2]([NH:1]C(=O)C=C=O)=[NH:3]
broken N1–H4; formed N1–C2, H4–N3
barrier 256 ± 3 kJ/mol   ΔE -55 ± 3 kJ/mol

Cl[C:3]([C:4]#[N:5])=[CH2:6].O=C=CC([NH2:1])=[O:2]>>O=C=CC(=[NH:1])[O:2][C:3]1(Cl)[C:4](=[NH:5])[CH2:6]1
broken N1–H7; formed O2–C3, H7–N5, C4–C6
barrier 332 ± 3 kJ/mol   ΔE +148 ± 3 kJ/mol

Cl[C:2]([C:3]#[N:4])=[CH2:5].O=C=CC(=O)[NH2:1]>>O=C=CC(=O)[NH:1][C:3]1=[N:4][C:2]1(Cl)[CH3:5]
broken N1–H6; formed N1–C3, H6–C5, C2–N4
barrier 374 ± 9 kJ/mol   ΔE +22 ± 3 kJ/mol

* * *

C[C@@:1]([C@@H](O)F)([NH2:2])[OH:3]>>C[C:1](C(O)F)=[O:3].[NH3:2]
broken C1–N2, O3–H4; formed N2–H4
barrier 171 ± 2 kJ/mol   ΔE +59 ± 2 kJ/mol

C[C@@](N)(O)[C@@H:1]([OH:2])[F:3]>>CC(N)(O)[CH:1]=[O:2].[FH:3]
broken C1–F3, O2–H4; formed F3–H4
barrier 213 ± 2 kJ/mol   ΔE +62 ± 2 kJ/mol

C[C@@:1]([C@@H](O)F)([NH2:2])[OH:3]>>C[C:1](C(O)F)=[NH:2].[OH2:3]
broken C1–O3, N2–H4; formed O3–H4
barrier 271 ± 2 kJ/mol   ΔE +67 ± 2 kJ/mol

C[C@@:1](N)([OH:2])[C@@H:3](O)F>>C/[C:1](N)=[C:3](\O)F.[OH2:2]
broken C1–O2, C3–H4; formed O2–H4
barrier 280 ± 2 kJ/mol   ΔE +109 ± 2 kJ/mol

* * *

C=C[PH:1]/[C:2](=C\C(C)(C)F)[Br:3]>>C=C[P:1]=[C:2]=CC(C)(C)F.[BrH:3]
broken P1–H4, C2–Br3; formed Br3–H4
barrier 226 ± 3 kJ/mol   ΔE +94 ± 3 kJ/mol

* * *

CC1=[C:3]2C[CH:4]12.CNC1=C[C:1][S:2]1>>CNC(C=[C:1]=[C:3]1C[CH:4]=C1C)=[S:2]
broken C1–S2, C3–C4; formed C1–C3
barrier -10 ± 3 kJ/mol   ΔE -502 ± 3 kJ/mol

* * *

CN1OC(=[NH:1])[NH:2]OC1=O>>CN1OC([NH2:1])=[N:2]OC1=O
broken N2–H3; formed N1–H3
barrier 191 ± 3 kJ/mol   ΔE -25 ± 3 kJ/mol

O=C1ONC(=[NH:4])[O:3][N:2]1[CH3:1]>>O=C(ONC(=[O:3])[NH2:4])[N:2]=[CH2:1]
broken C1–H5, N2–O3; formed N4–H5
barrier 197 ± 3 kJ/mol   ΔE -181 ± 3 kJ/mol

N=C1NOC(=O)[N:2]([CH3:1])[O:3]1>>N=C(NOC(=O)[N:2]=[CH2:1])[OH:3]
broken C1–H4, N2–O3; formed O3–H4
barrier 272 ± 3 kJ/mol   ΔE -118 ± 3 kJ/mol

CN1C(=O)O[NH:3][C:2](=N)[O:1]1>>CN(C(=O)O[N:3]=[C:2]=N)[OH:1]
broken O1–C2, N3–H4; formed O1–H4
barrier 305 ± 3 kJ/mol   ΔE +83 ± 3 kJ/mol

CN1C(=O)ON[C:2](=[NH:3])[O:1]1>>CN(C(=O)ON[C:2]#[N:3])[OH:1]
broken O1–C2, N3–H4; formed O1–H4
barrier 314 ± 3 kJ/mol   ΔE +49 ± 3 kJ/mol

CN1OC(=N)[NH:1]O[C:2]1=[O:3]>>CN1OC(=N)[N:1]2O[C:2]12[OH:3]
broken N1–H4; formed N1–C2, O3–H4
barrier 353 ± 3 kJ/mol   ΔE +102 ± 3 kJ/mol

* * *

O=C1C=C([OH:1])[NH:2]CC1>>O=C1C=C([O-:1])[NH2+:2]CC1
broken O1–H3; formed N2–H3
barrier 157 ± 2 kJ/mol   ΔE +57 ± 2 kJ/mol

O=C1CCNC([OH:2])=[CH:1]1>>O=C1CCNC(=[O:2])[CH2:1]1
broken O2–H3; formed C1–H3
barrier 187 ± 2 kJ/mol   ΔE -58 ± 2 kJ/mol

O=C1C=C([OH:1])[NH:2]CC1>>[O-]C1=CC([OH2+:1])=[N:2]CC1
broken N2–H3; formed O1–H3
barrier 265 ± 2 kJ/mol   ΔE +243 ± 2 kJ/mol

OC1=CC(=[O:1])[CH2:4][CH2:3][NH:2]1>>O/C(=C/C([OH:1])=[CH2:4])[N:2]=[CH2:3]
broken N2–H5, C3–C4; formed O1–H5
barrier 336 ± 2 kJ/mol   ΔE +152 ± 2 kJ/mol

* * *

CBC[C:2]([BH2:1])=[C:3]=C=O>>CBC[CH:2]1[BH:1][C:3]1=C=O
broken B1–H4; formed B1–C3, C2–H4
barrier 122 ± 2 kJ/mol   ΔE -41 ± 2 kJ/mol

CBCC([BH2:1])=[C:2]=[C:3]=O>>CBCC1=[C:2]([CH:3]=O)[BH:1]1
broken B1–H4; formed B1–C2, C3–H4
barrier 174 ± 2 kJ/mol   ΔE -73 ± 2 kJ/mol

BC(=C=C=[O:1])[CH2:2][BH:3]C>>BC(C#C[O:1][BH:3]C)=[CH2:2]
broken C2–B3; formed O1–B3
barrier 179 ± 2 kJ/mol   ΔE -59 ± 2 kJ/mol

* * *

CO/C(=N/N)C([OH:1])=[S:2]>>CO/C(=N/N)C(=[O:1])[SH:2]
broken O1–H3; formed S2–H3
barrier 124 ± 2 kJ/mol   ΔE -14 ± 2 kJ/mol

CO/C(=N/[NH2:1])[C:2](=S)[OH:3]>>COC(N=[NH:1])=[C:2]=S.[OH2:3]
broken N1–H4, C2–O3; formed O3–H4
barrier 235 ± 2 kJ/mol   ΔE +193 ± 2 kJ/mol

CO/C(=N/[NH2:1])[C:2](=S)[OH:3]>>COC1=N[NH:1][C:2]1=S.[OH2:3]
broken N1–H4, C2–O3; formed N1–C2, O3–H4
barrier 269 ± 2 kJ/mol   ΔE +138 ± 2 kJ/mol

CO/[C:1](=N/[NH2:2])C([OH:3])=[S:4]>>CO[CH:1](N=[NH:2])C(=[O:3])[SH:4]
broken N2–H5, O3–H6; formed C1–H6, S4–H5
barrier 280 ± 2 kJ/mol   ΔE +53 ± 2 kJ/mol

CO/C(C(O)=S)=[N:1]/[NH2:2]>>CO/C(=C(\O)[S-])[NH+:1]=[NH:2]
broken N2–H3; formed N1–H3
barrier 290 ± 2 kJ/mol   ΔE +92 ± 3 kJ/mol

* * *

CC[C:3]1=[C:4](F)N2CN21.FC1=[CH:1]C=[PH:2]=N1>>CC[C@@H:3]1N2CN2[C@@:4]1(F)[C@H:1]1C=[P:2]N=C1F
broken P2–H5; formed C1–C4, H5–C3
barrier 82 ± 4 kJ/mol   ΔE -157 ± 4 kJ/mol

* * *

C[C@H:1]1CC[C@@H:2]1[S:3]C#[N:4]>>C(=[S:3])=[NH:4].C[C:1]1=[CH:2]CC1
broken C1–H5, C2–S3; formed N4–H5
barrier 201 ± 2 kJ/mol   ΔE +93 ± 2 kJ/mol

C[C@H]1C[CH2:1][C@@H:2]1[S:3]C#[N:4]>>C(=[S:3])=[NH:4].CC1C[CH:1]=[CH:2]1
broken C1–H5, C2–S3; formed N4–H5
barrier 204 ± 2 kJ/mol   ΔE +105 ± 2 kJ/mol

C[C@H:1]1[CH2:2][CH2:3][C@@H:4]1SC#N>>C[CH:1]=[CH2:2].N#CS[CH:4]=[CH2:3]
broken C1–C4, C2–C3
barrier 276 ± 9 kJ/mol   ΔE +110 ± 2 kJ/mol

C[C@H:1]1[C@H](SC#N)[CH2:3][CH2:2]1>>C[C:1](C(SC#N)[CH3:3])=[CH2:2]
broken C1–H4, C2–C3; formed C3–H4
barrier 351 ± 9 kJ/mol   ΔE -14 ± 2 kJ/mol

C[C@@H]1[C@@H](SC#[N:2])C[CH2:1]1>>C[C@@H]1[C@@H]2C[C@H:1]1[NH:2][C]S2
broken C1–H3; formed C1–N2, N2–H3
barrier 376 ± 3 kJ/mol   ΔE +125 ± 2 kJ/mol

* * *

CC/[CH:2]=[CH:3]/C=N.CO[CH:1](N)F>>CC[CH2:2][C@H:3](C=N)[C@:1](N)(F)OC
broken C1–H4; formed C1–C3, H4–C2
barrier 399 ± 3 kJ/mol   ΔE -91 ± 3 kJ/mol

* * *

C=C(C)N(C#[N:1])N[PH:2]C>>C=C(C)N1[C][NH:1][P:2](C)N1
broken P2–H3; formed N1–P2, N1–H3
barrier 208 ± 3 kJ/mol   ΔE -27 ± 3 kJ/mol

C=C(C)N(N[PH:3]C)[C:1]#[N:2]>>C=C(C)N1N[P:3](C)[C:1]1=[NH:2]
broken P3–H4; formed C1–P3, N2–H4
barrier 299 ± 9 kJ/mol   ΔE -8 ± 3 kJ/mol

C[C:2](N(C#N)NP[CH3:3])=[CH2:1]>>C[CH:2]1N(C#N)NP[CH2:3][CH2:1]1
broken C3–H4; formed C1–C3, C2–H4
barrier 461 ± 3 kJ/mol   ΔE -60 ± 3 kJ/mol